Calculated reaction energies (gas phase, electronic energies; reactants and products apart; closed-shell steps only; ±0.02 eV)

Start: ClC1=C2OCC(NO2)O1
1. N=CCOC(=O)C(=O)Cl; reaction energy -4.74 eV


Start: CC(=N)C(C)(C)C=O
1. C=C1NC(O)C1(C)C; reaction energy 0.60 eV
2. C=C=N.CC(C)=CO; reaction energy 1.76 eV
3. CC1=NC(O)C1(C)C; reaction energy 0.51 eV
4. CC#N.CC(C)C=O; reaction energy 0.24 eV
5. C.CC(C)(C#N)C=O; reaction energy 0.25 eV


Start: BrC1=NCOCO1
1. C=NC(=O)Br.C=O; reaction energy 0.77 eV


Start: C=CCC(F)(CN)C(C)C
1. CC(C)C1(F)CCCNC1; reaction energy -0.73 eV
2. CC1(C)CCCC1(F)CN; reaction energy -0.84 eV
3. C=CCC(F)C(C)C.C=N; reaction energy 1.01 eV


Start: CC(=N)/C=C\F.N/C=C\C#CO
1. CC(=N)CC(F)C(=C=O)/C=C\N; reaction energy -2.29 eV


Start: C[BH-](C)O/C(C)=[NH+]\S
1. CBOC(C)(C)NS; reaction energy -1.00 eV
2. CBC.CC(=N)OS; reaction energy 1.35 eV


Start: NPN1C(=O)OC1=S
1. NPN=C=O.O=C=S; reaction energy -0.91 eV
2. NPN=C=S.O=C=O; reaction energy -1.04 eV
3. N/P=N\C(=O)OC=S; reaction energy -0.04 eV
4. O=C1OC2(S)NPN12; reaction energy 1.21 eV


Start: C=C1CCNC1F
1. C=C1C=NCC1.F; reaction energy 0.34 eV
2. CC1=CN=CC1.F; reaction energy 0.22 eV
3. C=C1[CH-]C[NH2+]C1F; reaction energy 2.74 eV
4. C=NC(F)C(=C)C; reaction energy 0.62 eV
5. C=CCC/N=C\F; reaction energy 0.55 eV
6. C[C@]12CCN1[C@H]2F; reaction energy 1.41 eV
7. C=C1CCN=C1F.[H][H]; reaction energy 1.08 eV